Computed reactions, easiest found (gas phase, electronic energies; relative to separate molecules; closed-shell steps only; ±0.7 kcal/mol)

{"reactant": "C=C(C)N(C)C.FB(F)F", "reactions_kcal_mol": [{"product": "C=[N+](C)C(C)(C)[B-](F)(F)F", "reaction_energy": 1, "barrier": 76, "type": "addition"}, {"product": "CC/C(C)=[N+](/C)[B-](F)(F)F", "reaction_energy": -37, "barrier": 80}]}